Computed reactant, transition state and product (electronic energies, gas phase; machine-learned potential, ±0.7 kcal/mol)

C/C=C\C(F)=C(\C)COC → CC/C=C(F)\C(C)=C\OC ([1,5] hydrogen shift)

Start (Å)
C -1.918 0.374 -1.696
C -1.194 1.674 -1.558
C 0.109 1.839 -1.299
C 1.083 0.771 -1.073
F 2.156 0.912 -1.897
C 1.080 -0.236 -0.197
C 2.187 -1.244 -0.125
C -0.033 -0.398 0.788
O 0.535 -0.575 2.072
C -0.462 -0.771 3.046
H -1.228 -0.467 -1.735
H -2.517 0.377 -2.606
H -2.606 0.217 -0.863
H -1.784 2.570 -1.710
H 0.521 2.841 -1.306
H 1.771 -2.252 -0.127
H 2.739 -1.130 0.807
H 2.872 -1.143 -0.961
H -0.695 0.473 0.785
H -0.638 -1.283 0.539
H -1.124 0.098 3.116
H 0.039 -0.915 3.998
H -1.068 -1.654 2.819

Saddle point (Å), 37.6 kcal/mol above the start
C -2.043 0.336 -1.314
C -1.057 1.415 -0.911
C 0.191 1.528 -1.567
C 1.166 0.565 -1.366
F 2.309 0.706 -2.079
C 1.209 -0.289 -0.270
C 2.527 -0.811 0.230
C 0.055 -0.418 0.556
O 0.347 -0.754 1.864
C -0.815 -1.008 2.628
H -1.534 -0.544 -1.708
H -2.689 0.717 -2.105
H -2.681 0.031 -0.482
H -1.550 2.365 -0.719
H 0.527 2.464 -1.996
H 2.421 -1.839 0.572
H 2.870 -0.225 1.083
H 3.280 -0.763 -0.549
H -0.578 0.796 0.262
H -0.805 -0.970 0.177
H -1.453 -0.121 2.670
H -0.487 -1.266 3.630
H -1.387 -1.839 2.207

Product (Å), -2.8 kcal/mol from the start
C -2.445 1.231 -0.914
C -1.088 1.799 -0.499
C 0.003 1.449 -1.460
C 1.019 0.620 -1.224
F 1.966 0.495 -2.196
C 1.335 -0.185 -0.045
C 2.718 -0.094 0.529
C 0.380 -0.969 0.469
O 0.573 -1.697 1.597
C -0.515 -2.543 1.925
H -2.421 0.142 -0.938
H -2.721 1.574 -1.910
H -3.227 1.540 -0.221
H -1.167 2.887 -0.447
H -0.016 1.920 -2.436
H 2.830 -0.777 1.366
H 2.924 0.920 0.873
H 3.461 -0.339 -0.230
H -0.828 1.450 0.500
H -0.598 -1.050 0.009
H -1.430 -1.964 2.060
H -0.259 -3.035 2.857
H -0.672 -3.295 1.149

Bond lengths, start to saddle to product (Å; atoms in order): C8-H19 1.09, 1.40, 2.70; C2-H19 2.68, 1.41, 1.09


BN(C)C1=C(N)NC(=O)C1=O → CN1BOC2=C1C(N)NC2=O

Start (Å)
B 1.549 1.510 0.726
N 0.999 0.733 -0.287
C 1.624 0.567 -1.601
C -0.243 0.071 -0.166
C -0.595 -0.809 0.820
N 0.167 -1.319 1.810
N -1.930 -1.206 0.736
C -2.466 -0.709 -0.459
O -3.529 -1.001 -0.925
C -1.382 0.245 -1.029
O -1.546 0.954 -1.999
H 0.961 1.596 1.760
H 2.601 2.032 0.539
H 1.867 -0.482 -1.771
H 2.533 1.159 -1.632
H 0.941 0.901 -2.380
H -0.299 -1.635 2.642
H 1.050 -0.863 1.961
H -2.230 -2.105 1.076

Saddle point (Å), 73.5 kcal/mol above the start
B 0.408 1.677 -0.168
N 1.140 0.431 -0.391
C 2.250 0.268 -1.319
C 0.006 -0.427 -0.477
C -0.549 -0.853 0.790
N 0.100 -1.570 1.758
N -1.931 -0.989 0.671
C -2.381 -0.309 -0.463
O -3.512 -0.228 -0.854
C -1.090 0.283 -0.953
O -0.891 1.587 -0.889
H -0.296 0.824 1.138
H 0.868 2.756 0.000
H 2.685 -0.724 -1.213
H 3.012 1.005 -1.073
H 1.963 0.408 -2.364
H -0.307 -1.490 2.677
H 1.088 -1.361 1.767
H -2.490 -1.648 1.186

Product (Å), -30.4 kcal/mol from the start
B 0.491 2.111 -0.926
N 0.968 0.987 -0.183
C 2.300 0.649 0.268
C -0.156 0.210 0.035
C -0.547 -1.073 0.713
N -0.018 -2.318 0.185
N -1.991 -1.011 0.513
C -2.440 0.034 -0.292
O -3.573 0.197 -0.677
C -1.213 0.813 -0.516
O -0.884 1.983 -1.126
H -0.309 -1.049 1.778
H 1.123 3.024 -1.327
H 2.331 0.546 1.352
H 2.981 1.444 -0.024
H 2.644 -0.283 -0.183
H 0.939 -2.459 0.479
H -0.042 -2.308 -0.828
H -2.538 -1.852 0.582

Bond lengths, start to saddle to product (Å; atoms in order): B1-H12 1.19, 1.71, 4.24; B1-O11 4.16, 1.49, 1.39; C5-H12 3.02, 1.73, 1.09